Computed reactions, easiest found (electronic energies, gas phase; reactants and products apart; closed-shell steps only)

FC#CCCF

| product | barrier (kcal/mol) | reaction energy (kcal/mol) |
|---|---|---|
| C=CC#CF.F | 62.7 ± 0.4 | 11.3 ± 0.4 |
| F/C=C1\CC1F | 69.4 ± 2.1 | -7.7 ± 0.4 |
| FC(F)=C1CC1 | 70.6 ± 0.4 | -13.6 ± 0.4 |
| F[C]/C=C\CF | 76.7 ± 0.4 | 24.4 ± 0.4 |
| C=C=C(F)CF | 77.1 ± 0.5 | -12.5 ± 0.4 |
| CC(F)C#CF | 92.7 ± 0.5 | -0.3 ± 0.4 |
| C#CF.C=CF | 116.2 ± 0.4 | 26.8 ± 0.4 |

CC(=O)N[C@@H]1C[C@H]1c1ccc(C)cc1

| product | barrier (kcal/mol) | reaction energy (kcal/mol) |
|---|---|---|
| C=CC(NC(C)=O)c1ccc(C)cc1 | 77.4 ± 2.2 | -3.5 ± 1.0 |
| CC(=O)/N=C/CCc1ccc(C)cc1 | 81.2 ± 1.0 | -1.5 ± 1.0 |

CC(C)(C)CC(N)F

| product | barrier (kcal/mol) | reaction energy (kcal/mol) |
|---|---|---|
| CC(C)(C)/C=C/N.F | 45.4 ± 0.6 | 17.6 ± 0.6 |
| CC(C)(C)CC=N.F | 46.5 ± 0.6 | 15.7 ± 0.6 |
| CC(C)(C)[CH-]C([NH3+])F | 80.8 ± 0.6 | 79.8 ± 0.6 |
| CC(C)(C)C.N=CF | 96.4 ± 2.1 | 18.5 ± 0.6 |

N#CC[C@@H]1C[C@H]1[N+](=O)[O-]

| product | barrier (kcal/mol) | reaction energy (kcal/mol) |
|---|---|---|
| N#CCC1CC=[N+]([O-])O1 | 59.1 ± 2.1 | -1.8 ± 0.6 |
| N#CCC1C=[N+]([O-])OC1 | 63.1 ± 0.7 | -0.1 ± 0.6 |
| N#CCC1C/C1=[N+](/[O-])O | 67.5 ± 0.6 | 30.2 ± 0.6 |
| N#C/C=C/C/C=[N+](\[O-])O | 69.9 ± 0.6 | 5.7 ± 0.6 |
| N#CCC1=CC1.O=NO | 70.1 ± 0.7 | 44.6 ± 0.6 |
| N#CC/C=C/C=[N+](/[O-])O | 70.2 ± 0.7 | 3.5 ± 0.6 |
| C=C(/C=[N+](/[O-])O)CC#N | 71.2 ± 2.1 | 6.2 ± 0.6 |
| N#CC[C@@H]1C[C@H]1ON=O | 73.1 ± 0.7 | 4.4 ± 0.6 |

ClC1CC=NO1.FC(Cl)N=S

| product | barrier (kcal/mol) | reaction energy (kcal/mol) |
|---|---|---|
| F/C=N/SN1O[C@@H](Cl)C[C@@H]1Cl | 2.6 ± 2.1 | -26.3 ± 2.1 |
| F[C@@H](Cl)NSN1C=C[C@@H](Cl)O1 | 12.5 ± 2.2 | -27.7 ± 2.1 |
| F/C(Cl)=N\SN1CCC(Cl)O1 | 19.1 ± 2.1 | -25.3 ± 2.1 |
| F/C(Cl)=N\S[C@@H]1C[C@@H](Cl)ON1 | 21.9 ± 2.1 | -33.1 ± 2.1 |

CC[C@@H](S)[C@@]1(C)CO1

| product | barrier (kcal/mol) | reaction energy (kcal/mol) |
|---|---|---|
| CC[C@@H](S)[C@H](C)C=O | 57.8 ± 2.1 | -17.9 ± 0.6 |
| C=C(CO)C(S)CC | 59.7 ± 0.6 | -7.0 ± 0.6 |
| CC/C(S)=C(/C)CO | 61.1 ± 0.6 | -9.7 ± 0.6 |
| CC.CC1(C=S)CO1 | 80.5 ± 0.6 | 21.5 ± 0.6 |

CC(C)(C)[C@@H]1C[C@@H]1Br

| product | barrier (kcal/mol) | reaction energy (kcal/mol) |
|---|---|---|
| C=CC(Br)C(C)(C)C | 47.6 ± 2.1 | -11.1 ± 0.6 |
| C/C(=C/Br)C(C)(C)C | 71.4 ± 0.6 | -6.7 ± 0.6 |
| C=C(CBr)C(C)(C)C | 71.5 ± 0.6 | -9.5 ± 0.6 |
| C=C(Br)CC(C)(C)C | 71.6 ± 0.6 | -10.1 ± 0.6 |
| C/C(Br)=C/C(C)(C)C | 71.9 ± 0.6 | -10.4 ± 0.6 |

CC(C)[C@@H]1C[C@@H]1N(C)C

| product | barrier (kcal/mol) | reaction energy (kcal/mol) |
|---|---|---|
| C=C(CC(C)C)N(C)C | 74.5 ± 0.7 | -11.2 ± 0.6 |
| CCC[C@@H]1C[C@@H]1N(C)C | 139.8 ± 0.8 | 0.7 ± 0.6 |